Addition, calculated (gas phase, electronic energies; relative to separate molecules; closed-shell steps only; from a machine-learned potential)

(barrier, reaction energy; kcal/mol)
CC1=NCC1S.O=c1cc(O)so1>>C[C@]1([C@]2(O)CC(=O)OS2)N=C[C@@H]1S  46.1 ± 0.9  -13.6 ± 0.9
C#CC1=C(C)N1.CN(N)C[SiH3]>>C=C=C1NC1(C)[SiH2]CN(C)N  40.6 ± 0.8  -53.8 ± 0.8
O=C1CC=CN1.OC(F)C=S>>O/C(F)=C/SC1(O)CC=CN1  34.4 ± 0.8  4.7 ± 0.8
BrC1CCSN1.C=C(Cl)C(=O)S>>O/C(S)=C(/Cl)C[C@H]1CSN[C@@H]1Br  57.4 ± 0.9  -8.8 ± 0.8
CC(F)C(=O)O.O=C=C=CCBr>>CC(F)C(=O)OC(=O)/C=C/CBr  4.7 ± 0.8  -40.1 ± 0.8
C#CC(C)(F)F.N/C(F)=C/CO>>CC(F)(F)/C=C/C(N)(F)/C=C/O  35.0 ± 0.9  -48.3 ± 0.8
B/N=C(\Cl)CC.S=C1N=C(Br)[C]N1>>CC/C(Cl)=N/BN1C(=S)N[C]C1Br  15.6 ± 0.9  -65.2 ± 0.9
C1NC2=C1CN2.NC(O)C(O)=S>>N[C@H](O)C(=O)S[C@@]12NC[C@@H]1CN2  -2.5 ± 0.9  -71.7 ± 0.9
BrC1CCSN1.C=C(Cl)C(=O)S>>O/C(S)=C(/Cl)C[C@H]1C[C@H](Br)NS1  58.1 ± 0.9  -11.2 ± 0.8
FC1C=NOC1.O=C1CCC1=S>>OC1=C(S[C@H]2ON=C[C@@H]2F)CC1  41.8 ± 2.2  -15.6 ± 0.8